C=C(C)CO with 5 partners: lowest calculated barriers found (electronic energies, gas phase; relative to separate molecules; machine-learned potential, ±0.4 kcal/mol)

| partner | products | barrier (kcal/mol) | reaction energy (kcal/mol) |
|---|---|---|---|
| boron trifluoride | CC(F)(CO)CB(F)F | 25.1 | 13.1 |
| 1,3-butadiene | CC1(CO)CC=CCC1 | 24.2 | -42.9 |
| hydrogen fluoride | CC(C)(F)CO | 34.7 | -19.4 |
| methylamine | CNCC(C)CO | 52.9 | -17.2 |
| methyl vinyl ether | COC(C)C/C(C)=C\O | 39.1 | -25.7 |